Isomers by computed energy, kcal/mol (gas phase, electronic energies; best shapes found; machine-learned potential)

isomer,energy
C=C1SC(Cl)=CC1Cl,0.0
CC1=C(C(=S)Cl)C1Cl,35.2 ± 0.6
C[C@@]12SC(Cl)=C1[C@@H]2Cl,64.5 ± 0.6

---

isomer,energy
C=CC(=S)C(C=O)CC,0.0
CCC(C=O)CC=C=S,6.3 ± 0.6
C=CC(=S)O/C=C/CC,6.6 ± 0.6

---

isomer,energy
CCC1=CC(=S)CO1,0.0
CCC1=COCC1=S,3.3 ± 0.6
C=CC1C=C(S)CO1,22.8 ± 0.6
C[C@@H]1[C@H]2OCC(=S)[C@@H]12,24.4 ± 0.6
C[C@@H]1[C@H]2O[C@@H]3S[C@@H]3[C@@H]12,26.0 ± 0.6
CC1=CC1C(=S)CO,53.0 ± 0.6
C[C@H]1C2=C(S)CO[C@@H]21,64.3 ± 0.6

---

isomer,energy
C=C(/C=C/C)CCC(=O)O,0.0
C=C(CC)/C(=C/C)C(=O)O,4.0 ± 0.4
C=C1CCC(O)(O)/C1=C\C,11.2 ± 0.4
CC=C=C(C)CCC(=O)O,12.0 ± 0.4
C=C1CC[C@@]2(O)O[C@@]12CC,20.7 ± 0.4

---

isomer,energy
O=C(O)CC1C=N1,0.0
O=C1CC2CN2O1,17.3 ± 0.5
O=NC1CC(=O)C1,38.6 ± 0.5
OC1=CC2CN2O1,41.1 ± 0.5

---

isomer,energy
C=CC(=N)N,0.0
C=C(N)C=N,7.6 ± 0.3
NC1CC=N1,20.7 ± 0.3
N=CC[C]N,44.2 ± 0.4
N[C@@]12C[C@@H]1N2,52.7 ± 0.3
NC1C[C]N1,54.4 ± 0.3
NC1=[NH+][CH-]C1,61.0 ± 0.3

---

isomer,energy
CC1=C2CSNN2/C1=C(\N)Cl,0.0
C=C1C(C)=C(C(=N)Cl)N1[NH2+][S-],11.6 ± 0.8
CC1=C2CS[N-][NH+]2/C1=C(\N)Cl,27.2 ± 0.8

---

isomer,energy
CC1CCCSC1,0.0
C[C@@H]1CS[C@H](C)C1,0.5 ± 0.5
C=C(C)CC(C)S,17.5 ± 0.5
C/C=C/C(C)CS,18.8 ± 0.5
C=CCC(C)CS,21.6 ± 0.5

---

isomer,energy
C=C[SiH](F)N[C]F,0.0
C=C[SiH]1NC1(F)F,41.0 ± 0.5
N=C(F)/[SiH]=C\CF,58.9 ± 0.6
C=C[SiH-][NH+]=C(F)F,68.3 ± 2.1

---

isomer,energy
CCC1=CC([SiH3])=C(F)C1,0.0
CCC1=C([SiH3])C=C(F)C1,1.6 ± 0.6
C=C(F)C([SiH3])C#CCC,31.6 ± 0.6
CC=C=C1[C@@H]([SiH3])[C@@]1(C)F,46.6 ± 0.6